Lowest calculated barriers found (gas phase, electronic energies; reactants and products apart; closed-shell steps only; from a machine-learned potential)

**CC(F)=C=C(O)CN**

| product | reaction energy (kcal/mol) | barrier (kcal/mol) |
|---|---|---|
| CC#CC(=O)CN.F | +1.4 ± 0.6 | 32.8 ± 0.6 |
| C/C(F)=C\C(=O)CN | -27.5 ± 0.6 | 42.4 ± 0.6 |
| CC#C/C(O)=C/N.F | +5.8 ± 0.6 | 44.9 ± 0.6 |
| C/C(F)=C\C1(O)CN1 | -1.9 ± 0.6 | 51.3 ± 0.6 |
| C=C=C=C(O)CN.F | +20.6 ± 0.6 | 63.7 ± 0.6 |
| CC(F)C1=C(O)CN1 | +1.1 ± 0.6 | 80.6 ± 0.6 |

**N=C([SiH3])C1CC1=N**

| product | reaction energy (kcal/mol) | barrier (kcal/mol) |
|---|---|---|
| N#CC/C=C(\N)[SiH3] | -38.8 ± 0.5 | 28.5 ± 0.5 |
| N=C=C/C=C(\N)[SiH3] | -15.9 ± 0.5 | 39.1 ± 0.5 |
| N=C=CCC(=N)[SiH3] | -10.5 ± 0.5 | 58.6 ± 0.5 |
| N#CCCC(=N)[SiH3] | -37.7 ± 0.5 | 61.9 ± 0.5 |

**CC1(F)CBC1.CO[SiH2]CCl**

| product | reaction energy (kcal/mol) | barrier (kcal/mol) |
|---|---|---|
| CC1CBC1.CO[SiH](F)CCl | -48.0 ± 0.8 | 42.8 ± 0.8 |
| CC1(F)CB(Cl)C1.CO[SiH2]C | -42.6 ± 0.8 | 44.9 ± 0.8 |

**C=C(C)C(C)/N=N/C**

| product | reaction energy (kcal/mol) | barrier (kcal/mol) |
|---|---|---|
| C=C(C)/C(C)=N\NC | -1.9 ± 0.6 | 65.5 ± 0.6 |
| C#CC.C/C=N/NC | +36.7 ± 0.6 | 65.8 ± 0.6 |
| CC1=NN(C)CC1C | -20.2 ± 0.6 | 66.2 ± 0.6 |
| C=NNC(C)C(=C)C | +2.2 ± 0.6 | 67.1 ± 0.6 |

**C#CC1=C(C(C)N)N=COC1**

| product | reaction energy (kcal/mol) | barrier (kcal/mol) |
|---|---|---|
| C=C=C1COC=N[C@@]12C[C@H]2N | +11.8 ± 0.8 | 69.7 ± 2.1 |

**C=C(CO)C(=O)P(O)S**

| product | reaction energy (kcal/mol) | barrier (kcal/mol) |
|---|---|---|
| C=C(CO)C1(O)SP1O | +3.3 ± 0.6 | 29.1 ± 0.6 |
| C=C(CO)C(=O)P([OH2+])[S-] | +23.4 ± 0.7 | 34.8 ± 0.6 |
| CC(=C=O)CO.OP=S | +10.0 ± 0.6 | 36.1 ± 0.6 |
| CC1(CO)OP(S)C1=O | +4.3 ± 0.6 | 61.0 ± 0.6 |
| O=C1C(CO)CSP1O | -11.9 ± 0.6 | 66.8 ± 0.6 |